Calculated reaction path (gas phase, electronic energies; from a machine-learned potential, ±3 kJ/mol)

C=C(Cl)C(=C)CC#CC → CC#CCC1=C(Cl)CC1 (ring closure (ring of 4))

Start (Å)
C -0.537 -3.237 -0.563
C -0.100 -2.038 -0.180
Cl 1.118 -1.923 1.056
C -0.551 -0.755 -0.747
C -1.849 -0.536 -0.974
C 0.496 0.289 -1.083
C 0.719 1.251 -0.002
C 0.880 2.059 0.877
C 1.079 3.031 1.948
H -0.179 -4.141 -0.098
H -1.254 -3.307 -1.368
H -2.599 -1.258 -0.688
H -2.180 0.385 -1.433
H 0.168 0.826 -1.973
H 1.439 -0.201 -1.330
H 2.041 3.529 1.842
H 1.058 2.542 2.920
H 0.300 3.790 1.931

Saddle point (Å), 166 kJ/mol above the start
C -0.729 -3.002 -0.691
C 0.279 -2.078 -0.318
Cl 1.704 -2.492 0.568
C -0.121 -0.832 -0.709
C -1.529 -0.989 -0.875
C 0.699 0.383 -1.025
C 0.657 1.391 0.039
C 0.639 2.203 0.928
C 0.633 3.187 2.008
H -0.978 -3.857 -0.068
H -0.970 -3.097 -1.737
H -2.130 -1.261 -0.024
H -2.064 -0.502 -1.688
H 0.325 0.824 -1.953
H 1.734 0.088 -1.200
H 1.547 3.778 1.993
H 0.564 2.695 2.976
H -0.212 3.867 1.910

Product (Å), +9 kJ/mol from the start
C -0.677 -2.701 -0.604
C 0.715 -2.137 -0.627
Cl 2.243 -2.907 -0.509
C 0.357 -0.857 -0.767
C -1.119 -1.209 -0.770
C 1.093 0.433 -0.875
C 0.640 1.406 0.123
C 0.241 2.186 0.952
C -0.237 3.141 1.947
H -0.975 -3.165 0.334
H -0.931 -3.354 -1.439
H -1.685 -0.813 0.072
H -1.643 -0.998 -1.701
H 0.952 0.854 -1.873
H 2.160 0.242 -0.755
H 0.520 3.896 2.150
H -0.474 2.639 2.883
H -1.134 3.647 1.596

Bond lengths, start to saddle to product (Å; atoms in order): C1-C5 3.03, 2.17, 1.57


C=CNCC(C)(C)CC=S → C=CNC=C(C)C.C=CS

Start (Å)
C 1.213 1.458 3.209
C 0.405 1.259 2.164
N 0.710 0.508 1.036
C 0.164 0.912 -0.247
C -0.165 -0.282 -1.146
C -0.528 0.245 -2.530
C 1.041 -1.212 -1.262
C -1.390 -1.031 -0.588
C -1.305 -1.464 0.841
S -2.412 -1.124 1.972
H 2.229 1.087 3.220
H 0.852 1.979 4.081
H -0.611 1.636 2.173
H 1.682 0.244 0.995
H -0.752 1.475 -0.056
H 0.847 1.585 -0.780
H -0.846 -0.568 -3.182
H -1.342 0.969 -2.472
H 0.329 0.734 -2.995
H 1.912 -0.665 -1.630
H 1.302 -1.663 -0.306
H 0.832 -2.017 -1.968
H -2.283 -0.414 -0.706
H -1.530 -1.934 -1.194
H -0.458 -2.093 1.105

Saddle point (Å), 204 kJ/mol above the start
C 1.650 1.875 3.038
C 0.720 1.262 2.300
N 0.959 0.592 1.102
C -0.001 0.740 0.046
C 0.108 -0.141 -1.053
C -0.231 0.382 -2.418
C 1.064 -1.292 -0.981
C -1.894 -1.468 -1.004
C -1.965 -1.666 0.339
S -2.382 -0.384 1.374
H 2.680 1.945 2.713
H 1.389 2.296 3.994
H -0.308 1.201 2.632
H 1.914 0.689 0.786
H -1.115 0.414 0.639
H -0.266 1.767 -0.220
H -0.537 -0.412 -3.096
H -1.016 1.136 -2.374
H 0.659 0.856 -2.843
H 2.086 -0.929 -1.143
H 1.039 -1.767 -0.003
H 0.855 -2.029 -1.755
H -2.398 -0.619 -1.443
H -1.551 -2.250 -1.668
H -1.563 -2.575 0.773

Product (Å), +63 kJ/mol from the start
C 0.596 1.650 3.365
C 0.259 1.945 2.107
N 0.801 1.362 0.974
C 0.180 1.443 -0.265
C 0.408 0.634 -1.310
C -0.250 0.894 -2.630
C 1.385 -0.505 -1.250
C -1.477 -2.739 -0.711
C -1.251 -2.841 0.599
S -0.921 -1.530 1.713
H 1.328 0.888 3.594
H 0.140 2.185 4.182
H -0.482 2.704 1.892
H 1.424 0.587 1.125
H -0.999 -0.547 0.805
H -0.521 2.266 -0.347
H -0.805 0.019 -2.976
H -0.939 1.736 -2.577
H 0.494 1.116 -3.399
H 2.386 -0.184 -1.548
H 1.455 -0.947 -0.255
H 1.084 -1.300 -1.931
H -1.473 -1.782 -1.215
H -1.672 -3.625 -1.297
H -1.257 -3.805 1.090

Changing bonds at start, saddle and product (Å; atoms numbered as listed): C4-H15 1.09, 1.30, 2.55; C5-C8 1.54, 2.40, 3.91; S10-H15 3.69, 1.67, 1.34


C=C(N)C(C)(CO)CF → C/C(N)=C(\C)CF.C=O (loss of formaldehyde)

Start (Å)
C -0.762 -1.006 1.708
C 0.225 -0.432 0.999
N 1.557 -0.533 1.382
C -0.029 0.352 -0.278
C -1.420 0.986 -0.295
C 0.101 -0.622 -1.467
O -0.867 -1.648 -1.433
C 0.963 1.494 -0.461
F 2.244 1.037 -0.783
H -1.799 -0.836 1.471
H -0.537 -1.605 2.580
H 1.758 -1.258 2.048
H 2.244 -0.452 0.652
H -2.192 0.222 -0.307
H -1.541 1.582 -1.199
H -1.571 1.627 0.572
H -0.060 -0.074 -2.396
H 1.110 -1.040 -1.493
H -0.841 -2.030 -0.549
H 0.647 2.125 -1.291
H 1.049 2.089 0.447

Saddle point (Å), 141 kJ/mol above the start
C -0.789 -1.255 1.350
C 0.273 -0.376 0.939
N 1.517 -0.598 1.368
C 0.008 0.446 -0.211
C -1.387 1.054 -0.268
C -0.007 -0.766 -1.468
O -0.831 -1.756 -1.247
C 1.018 1.501 -0.593
F 2.334 1.021 -0.617
H -1.727 -0.759 1.571
H -0.514 -1.977 2.114
H 1.683 -1.333 2.031
H 2.300 -0.177 0.899
H -2.128 0.269 -0.399
H -1.456 1.715 -1.132
H -1.625 1.634 0.624
H -0.304 -0.084 -2.285
H 1.062 -1.024 -1.560
H -0.955 -1.760 0.279
H 0.799 1.863 -1.596
H 1.004 2.340 0.106

Product (Å), +58 kJ/mol from the start
C -0.866 -1.235 1.400
C 0.143 -0.239 0.922
N 1.450 -0.537 1.317
C -0.126 0.862 0.191
C -1.486 1.247 -0.314
C 0.287 -1.392 -1.999
O -0.416 -2.331 -1.715
C 1.002 1.773 -0.154
F 1.894 1.165 -1.074
H -1.877 -0.845 1.382
H -0.633 -1.522 2.426
H 1.580 -1.482 1.636
H 2.172 -0.253 0.677
H -2.241 0.498 -0.098
H -1.470 1.383 -1.397
H -1.818 2.194 0.119
H -0.100 -0.523 -2.550
H 1.352 -1.359 -1.732
H -0.829 -2.133 0.779
H 0.650 2.685 -0.630
H 1.607 2.023 0.717

Changing bonds at start, saddle and product (Å; atoms numbered as listed): C4-C6 1.54, 1.74, 3.17; O7-H19 0.96, 1.53, 2.54; C1-H19 2.48, 1.19, 1.09